Loss of water, calculated barrier and reaction energy (gas phase, no zero-point energy; products apart; closed-shell steps only; from a machine-learned potential)

(barrier, reaction energy; kcal/mol)
- CC[C@H]1C=C(C)[C@H](C)N1O → CCC1=NC(C)C(C)=C1.O: 54.4 ± 0.7, -35.1 ± 0.7
- C=C1C[C@](N)(O)[C@H]1[C@](C)(F)Br → C=C1CC(N)=C1C(C)(F)Br.O: 60.9 ± 0.8, 11.1 ± 0.8
- NCCC1(F)CCN(O)C1 → NCCC1(F)CC=NC1.O: 58.9 ± 0.7, -26.8 ± 0.7
- C[C@](O)(S)[C@@]1(C)CCN1 → CC(=S)C1(C)CCN1.O: 36.5 ± 0.6, 12.1 ± 0.6
- C=C(O)C(=O)P(C)Br → C#CC(=O)P(C)Br.O: 84.2 ± 0.6, 37.4 ± 0.6
- C/C(=C/S)C(=O)O → CC(=C=O)C=S.O: 36.0 ± 0.5, 31.5 ± 0.5
- CC=C=C[SiH2]C(O)O → CC=C=C/[SiH]=C\O.O: 70.4 ± 0.6, 34.4 ± 0.6
- C[C@H](/C=N/O)C[C@H](N)F → C[C@H](C#N)C[C@H](N)F.O: 65.8 ± 0.7, -32.7 ± 0.6
- OCCCC(S)Cl → C=CCC(S)Cl.O: 72.1 ± 0.5, 12.4 ± 0.5
- ON[C@H]1C=CCC[C@H]1O → N=C1C=CCCC1O.O: 59.3 ± 0.6, -34.2 ± 0.6
- OCC1(O)COC1 → O.OC=C1COC1: 80.8 ± 0.3, 17.2 ± 0.3
- CCC(=C=O)C(O)S → CCC(=C=O)C=S.O: 40.1 ± 0.6, 2.2 ± 0.6
- C/N=C(\CO)C(C)=O → C=NC(=C)C(C)=O.O: 60.0 ± 0.6, 12.0 ± 0.6
- CC1=C=CC(CO)SS1 → C=C1C=C=C(C)SS1.O: 64.4 ± 0.6, 9.3 ± 0.6
- OC#CC(O)CCCBr → O.O=C=C=CCCCBr: 47.0 ± 0.7, -5.8 ± 0.7
- CN[C@](C)(O)[C@@H](Cl)CF → CN/C(C)=C(/Cl)CF.O: 51.4 ± 0.6, 14.4 ± 0.7
- CC(C)[C@H](O)[C@@H](C)CO → C=C(C)C(O)C(C)C.O: 76.1 ± 0.4, 10.2 ± 0.4
- O/C(=N\C(O)O)C(O)O → O.O=C(/N=C/O)C(O)O: 19.7 ± 0.7, 4.9 ± 0.6